Computed reactions and their energies (gas phase, electronic energies; products apart; closed-shell steps only; from a machine-learned potential, ±0.5 kcal/mol)

reactant: C[P:1](N)C[CH2:2]CO
product: C[PH:1]1(N)C[CH:2]1CO
bonds: broken C2–H3; formed P1–C2, P1–H3
reaction energy: 51.3 kcal/mol

reactant: CP(N)C[CH2:1][CH2:2][OH:3]
product: CP(N)C[CH:1]=[CH2:2].[OH2:3]
bonds: broken C1–H4, C2–O3; formed O3–H4
reaction energy: 12.8 kcal/mol

reactant: C[P:1]([NH2:2])[CH2:3]CCO
product: C[P:1]=[NH:2].OCC[CH3:3]
bonds: broken P1–C3, N2–H4; formed C3–H4
reaction energy: 32.3 kcal/mol